Calculated reactions, lowest barriers found (electronic energies, gas phase; products apart; from a machine-learned potential)

C=C=CC(/N=N/C)OC

| product | barrier (kJ/mol) | reaction energy (kJ/mol) | kind |
|---|---|---|---|
| C#C[C@H]1[C@H](OC)N1NC | 192 ± 3 | 87 ± 3 |  |
| C=C=C/C=N/NC.C=O | 193 ± 3 | 31 ± 3 | loss of formaldehyde |
| C=C/C=C/N=N/C.C=O | 209 ± 3 | -23 ± 3 | loss of formaldehyde |
| C=C[C@H]1[C@H](OC)N1N=C | 211 ± 3 | 0 ± 3 |  |
| C=C=C/C(=N\NC)OC | 272 ± 3 | -39 ± 3 | [1,3] hydrogen shift |
| C=C=CC(NN=C)OC | 279 ± 3 | 1 ± 3 | [1,3] hydrogen shift |

C=CC(=N)NCF

| product | barrier (kJ/mol) | reaction energy (kJ/mol) | kind |
|---|---|---|---|
| C=C/C(N)=N\CF | 193 ± 2 | 12 ± 2 | [1,3] hydrogen shift |
| C=CC(=N)N=C.F | 197 ± 2 | 79 ± 2 | loss of hydrogen fluoride |
| C/C=C([NH-])\[NH+]=C/F | 260 ± 2 | 249 ± 9 | [1,5] hydrogen shift |
| C=C=C(N)NCF | 275 ± 2 | 106 ± 2 | [1,3] hydrogen shift |
| CC=C=N.N=CF | 320 ± 2 | 122 ± 2 |  |
| CC1N=C1NCF | 328 ± 9 | 98 ± 2 |  |